Computed activation energies (gas phase, electronic energies; closed-shell steps only; from a machine-learned potential, ±3 kJ/mol)

reactant: NO[C@@H]1[C@@H:1](Br)C=N[C@@H:2]1[Cl:3]
product: NOC1[C:1](Br)=CN=[CH:2]1.[ClH:3]
bonds: broken C1–H4, C2–Cl3; formed Cl3–H4
barrier: 194 kJ/mol